Isomers, calculated energies in kcal/mol (electronic energies, gas phase; best shapes found; from a machine-learned potential, ±0.6 kcal/mol)

CC1=CC(C)N=CC1 < C=C(C)/C=C/N=C/C < C=C(C)/C=C\N=C\C < C/C=N/C1C=C(C)C1 < C=CNC1C=C(C)C1
0.0, 14.9, 17.0, 28.1, 32.7

---

CO[C@H]1CC(=S)C[C@H]1C < C=C(OC)C(C)CC=S < C=CC(CC(=C)S)OC
0.0, 16.8, 23.6

---

C[C@]1(F)PCC[C@@H]1N < CCPC(C)(F)C=N < CC(F)PCCC=N
0.0, 16.2, 18.1

---

CC1(C)CCC(=O)N(O)C1 < CC(C)(/C=N/O)CCC=O < CC1(C)CCC(=O)[NH+]([O-])C1 < CC1(C)CC=C([O-])[NH+](O)C1
0.0, 25.0, 31.1, 35.2

---

NC1CC=NC1=O < N/C=C\CN=C=O < N[C@H]1C(=O)N2C[C@@H]12 < N[C@@H](C=O)[C@@H]1C=N1
0.0, 3.2, 37.0, 48.7

---

C=C[C@H]1N=C[C@@H](C)[C@@H]1C < C=C[C@H]1N=C[C@H](C)[C@@H]1C < C=C[C@H]1NC[C@H](C)C1=C < C=C/C=C(\C)C(C)C=N < C=CC/C(C)=C(\C)C=N
0.0, 1.1, 10.9, 11.2, 12.0

---

C=c1ocn/c1=C\Cl < ClC1CC2=C1N=CO2 < C=C1/C(=N\C=O)C1Cl
0.0, 24.4, 43.1

---

CCC(C)(O[SiH2]O)C(=O)F < CC(C=O)(CCO)O[SiH2]F < C[C@]1(CCO)O[SiH2]O[C@H]1F < CC(CCO)(O[SiH3])C(=O)F
0.0, 8.2, 19.8, 51.6

---

CNNC1SCC(C)=C1C < C=C(C)C(C)C(=S)NNC < CN/N=C\C(C)=C(\C)CS < C[NH2+]NC1=C(C)[C-](C)CS1
0.0, 0.3, 13.0, 66.2

---

CC[C@H]1C[C@](N)(C=N)[C@@H](Br)O1 < CC[C@H]1N[C@@](C)(C=N)[C@@H](Br)O1 < CC[C@@H]1N[C@@](C)(C=N)[C@@H](Br)O1 < C/C=C\O[C@H](Br)[C@@](C)(N)C=N
0.0, 2.5, 4.7, 18.1